Ring closure (ring of 5), calculated (electronic energies, gas phase; closed-shell steps only; from a machine-learned potential)

(reaction energy; kJ/mol)
CC(=C=S)C1=C(N)CC1>>CC1=C([S-])[NH2+]C2=C1CC2  +91 ± 3
BC=C=C(F)C(NP)NCC>>[BH2-]=CC1=C(F)C(NCC)[NH+]=[PH2]1  -37 ± 3
C=C1CC/C1=C(\Cl)C#CO>>O[C]C1=C(Cl)C2=C(CC2)C1  +58 ± 3
C=COC1=C(O)CC1>>OC12CC=[O+][C-]1CC2  +148 ± 8